Ring closure (ring of 5), calculated (gas phase, electronic energies; machine-learned potential)

(barrier, reaction energy; kcal/mol)
- CS(=O)(=O)C/[O+]=C\c1ccc(Cl)cc1 → CS1(=O)=[O+]C(c2ccc(Cl)cc2)OC1: 8.1 ± 1.0, 1.8 ± 1.0
- C=[O+]CC(=C)C → C[C+]1CCOC1: 12.1 ± 0.2, -6.0 ± 0.2
- C=C=NC(O)C=N → C=C1[N-]C(O)C=[NH+]1: 21.2 ± 0.5, 11.9 ± 0.5
- C=C=NPC(=C=C)/C=C(\C)N → C=C1N=[PH]=C(/C=C(\C)N)C1=C: 31.9 ± 0.8, -5.9 ± 2.1